Calculated relative energies of isomers, kcal/mol (electronic energies, gas phase; best shapes found; from a machine-learned potential, ±0.6 kcal/mol)

isomer,energy
C/C=C\C(=C=O)C(=O)F,0.0
C=CCC(=C=O)C(=O)F,3.2
C=CC1C(O)=C1C(=O)F,46.1
OC1=C=C(F)OCC=C1,52.9
C=CC1C(=O)/C1=C(\O)F,54.3

isomer,energy
CSC1=C(P)CC=NC1C,0.0
C/C=N/CC=C=C(P)SC,31.2
C#C[C@](P)(SC)[C@H](C)N=C,42.5